Isomers, calculated energies in kJ/mol (gas phase, no zero-point energy; best shapes found; machine-learned potential, ±2 kJ/mol)

FCC1=CC=NCS1  0
FCC1=CCN=CS1  1
FC/C=C/C=N\C=S  68
F/C=C1\SCN2CC12  84
F/C=C1/SCN2CC12  84
FCC(=S)C1C=NC1  120

CCCNNC(C)=O  0
CCC(NN)C(C)=O  49
CC[C@H]1NN[C@@]1(C)O  103